Computed activation energies (gas phase, electronic energies; from a machine-learned potential)

# C=C(N)[C@H](C)[C@@H](C)[SiH3]
- C=C1N[SiH2][C@H](C)[C@H]1C.[H][H]: Ea = 218 ± 2 kJ/mol  (loss of hydrogen)
- C/C=C(/C)N.C=C[SiH3]: Ea = 234 ± 2 kJ/mol
- C=C[C@H](C)[C@@H](C)[SiH2]N: Ea = 238 ± 2 kJ/mol
- C/C=C(/C)N.CC=[SiH2]: Ea = 260 ± 2 kJ/mol
- CC(=N)[C@H](C)[C@@H](C)[SiH3]: Ea = 268 ± 2 kJ/mol  ([1,3] hydrogen shift)
- C=C([NH3+])[C-](C)C(C)[SiH3]: Ea = 327 ± 2 kJ/mol  ([1,3] hydrogen shift)

# C=CC(C=S)C(C)(C)C#CC
- CC#CC(C)(C)C1=CCSC1: Ea = 193 ± 3 kJ/mol
- CC#CC(C)(C)C1=CSCC1: Ea = 241 ± 4 kJ/mol
- C=C/C(=C/S)C(C)(C)C#CC: Ea = 257 ± 3 kJ/mol  ([1,3] hydrogen shift)
- C=CC=C=S.CC=C=C(C)C: Ea = 263 ± 9 kJ/mol
- C=CC1(C=S)/C(=C/C)C1(C)C: Ea = 302 ± 9 kJ/mol
- C=C=CC(C)(C)C(C=C)C=S: Ea = 405 ± 3 kJ/mol

# C/C(Br)=C(/C)C1=CC1O
- C/C(Br)=C(C)\C=C\C=O: Ea = 152 ± 3 kJ/mol
- C=C(C=O)/C(C)=C(\C)Br: Ea = 163 ± 3 kJ/mol
- CC(=C1C=C1)C(C)(O)Br: Ea = 290 ± 3 kJ/mol  ([1,5] shift of a group)

# CCC(=C=C[SiH2]C)OC
- C=[O+][C-](/C=C\[SiH2]C)CC: Ea = 187 ± 3 kJ/mol  ([1,4] hydrogen shift)
- C=O.CCC#CC[SiH2]C: Ea = 219 ± 3 kJ/mol  (loss of formaldehyde)
- C=C.COC#CC[SiH2]C: Ea = 268 ± 3 kJ/mol  (loss of ethylene)
- CC[C@H](OC)C1=C[Si@@H]1C: Ea = 287 ± 3 kJ/mol
- CCC#C/C=[SiH]\C.CO: Ea = 341 ± 3 kJ/mol  (loss of methanol)
- COC1=CC([SiH2]C)CC1: Ea = 414 ± 3 kJ/mol